Computed reactions and their energies (gas phase, electronic energies; reactants and products apart; machine-learned potential, ±0.6 kcal/mol)

reaction, reaction energy (kcal/mol)
C/C(Cl)=N\O.OC=C=CS >> C[C@@](Cl)(N=O)[C@H](O)/C=C\S  -20
C/C(Cl)=N\O.OC=C=CS >> C[C@@](Cl)(NO)[C@H](O)C#CS  -12
CC1=NCC=C=C1Br >> C#C/C(Br)=C(/C)N=C  -3
CC1=NCC=C=C1Br >> C=CC#CBr.CC#N  1
CC1=NCC=C=C1Br >> CC1=C(Br)C#CCN1  21
CC(C)/C=C(/O)S >> CC(C)C=C=S.O  15
CC(C)/C=C(/O)S >> CC(C)C=C=O.S  13
CC(C)/C=C(/O)S >> C.C/C=C\C(O)=S  4
CC([SiH3])C#CCO >> CC=C=C([SiH3])CO  -5
CC([SiH3])C#CCO >> C=C=C=CC.O[SiH3]  -3
CC([SiH3])C#CCO >> C=C=C=C(C)[SiH3].O  15
CC([SiH3])C#CCO >> CC([SiH3])/C=C1\CO1  8
CC([SiH3])C#CCO >> C#CC(C)[SiH3].C=O  20
COC1=C(S)N=CC1 >> COC1C=CN=C1S  2
COC1=C(S)N=CC1 >> COC1=C([S-])[NH+]=CC1  14
COC1=C(S)N=CC1 >> C[SH+]C1=C([O-])CC=N1  18
COC1=C(S)N=CC1 >> CSC1=C(O)CC=N1  -14
CC1=C(N)C(=O)C1O >> C/C(=C/O)C(N)=C=O  8
CC1=C(N)C(=O)C1O >> C[C@@]12C(=N)[C@@]1(O)[C@@H]2O  40
CC1=C(N)C(=O)C1O >> C/C=C(/N)C(=O)C=O  1
CC1=C(N)C(=O)C1O >> C=C1C(N)=C(O)C1O  17
CC1=C(N)C(=O)C1O >> C[C@@]12O[C@@H]1C(=O)[C@H]2N  24